Calculated reaction energies (gas phase, electronic energies; reactants and products apart; ±0.6 kcal/mol)

COC(C)=N.NO

| product | reaction energy (kcal/mol) | kind |
|---|---|---|
| COC(C)(N)ON | -8.6 | addition |
| CC(=N)NO.CO | 1.0 |  |
| COC(C)(N)NO | -8.7 | addition |
| CC(=N)ON.CO | 2.0 |  |

---

CCCC=N.c1c[nH]cn1

| product | reaction energy (kcal/mol) | kind |
|---|---|---|
| CC/C=C/NC1NC=CN1 | 13.0 | addition |
| CCCC(=N)C1N=CCN1 | -0.5 | addition |
| N=CCCCC1N=CCN1 | 4.4 | addition |
| N=CCCCC1C=NCN1 | 6.0 | addition |

---

CC(=N)C(F)F.c1c[nH]cn1

| product | reaction energy (kcal/mol) | kind |
|---|---|---|
| C[C@](N)(C(F)F)[C@H]1C=NC=N1 | -3.1 | addition |
| C=C(NC1CN=CN1)C(F)F | 3.8 | addition |
| C=C(NC1CNC=N1)C(F)F | 4.1 | addition |
| CC(NC1NC=CN1)=C(F)F | 23.3 | addition |

---

CCC=N.c1c[nH]cn1

| product | reaction energy (kcal/mol) | kind |
|---|---|---|
| CC[C@H]1N[C@@H]2N=C[C@H]1N2 | 6.3 | [4+2] cycloaddition |
| C/C=C/NC1NC=CN1 | 13.7 | addition |
| C/C=C/NC1CN=CN1 | 2.3 | addition |
| C/C=C/NC1CNC=N1 | 2.6 | addition |
| CCC(=N)C1C=NCN1 | 1.6 | addition |
| CC/C=N/C1CNC=N1 | -1.1 | addition |
| CC/C=N/C1CN=CN1 | -1.3 | addition |
| CC/C=N/C1N=CCN1 | 6.5 | addition |
| N=CCCC1C=NCN1 | 7.1 | addition |
| N=CCCC1N=CCN1 | 5.0 | addition |